Computed reactions, easiest found (gas phase, no zero-point energy; reactants and products apart; closed-shell steps only)

reaction, reaction energy, barrier (kcal/mol)
C1=CNC1.CC(S)SC=O -> C[C@H](S)S[C@H](O)[C@H]1C=NC1 | -18 ± 1 | 27 ± 1
C1=CNC1.CC(S)SC=O -> C[C@H](S)S[C@@H](O)[C@@H]1C=NC1 | -18 ± 1 | 27 ± 1
C1=CNC1.CC(S)SC=O -> CC(SC=O)SC1CNC1 | -26 ± 1 | 51 ± 1
C=CC(=O)CC#CO -> C=CC1(O)CC1=C=O | -2 ± 1 | 35 ± 1
C=CC(=O)CC#CO -> C=CC(=O)CC=C=O | -31 ± 1 | 36 ± 1
C=CC(=O)CC#CO -> C=Cc1ccc(O)o1 | -43 ± 1 | 43 ± 1
CCCOCN.OC1C=CS1 -> CCCOCN[C@H]1C[C@H](O)S1 | -23 ± 1 | 47 ± 1
CCCOC(=N)S -> CCCOC(N)=S | -13 ± 1 | 31 ± 1
CCCOC(=N)S -> CCCO.N=C=S | 8 ± 1 | 43 ± 1
CCCOC(=N)S -> C=CC.NC(=O)S | 0 ± 1 | 51 ± 1
CCCOC(=N)S -> CCCO.N#CS | 17 ± 1 | 68 ± 1
CCCOC(=N)S -> CCCOC#N.S | 22 ± 1 | 68 ± 1
C[C@H]1[C@H](N)[C@@H](F)N[C@@H]1S -> C[C@H]1[C@H](N)[C@@H](F)[NH2+][C@@H]1[S-] | 26 ± 1 | 35 ± 1
C[C@H]1[C@H](N)[C@@H](F)N[C@@H]1S -> C[C@@H]1[C@@H](S)N=C[C@H]1N.F | 14 ± 1 | 43 ± 1
C[C@H]1[C@H](N)[C@@H](F)N[C@@H]1S -> CC1=C[C@@H](F)N[C@@H]1S.N | 15 ± 1 | 71 ± 1
C[C@H]1[C@H](N)[C@@H](F)N[C@@H]1S -> CC[C@H](N)[C@@H](F)NC=S | 1 ± 1 | 76 ± 1
C=CONC.CNSC(=N)N -> CNOC(C)N(C)SC(=N)N | -24 ± 1 | 54 ± 1
C=CONC.CNSC(=N)N -> CNOCCNC(=N)SNC | -18 ± 1 | 75 ± 1
C1=CNOCOC=1 -> N=C/C=C/OC=O | -84 ± 1 | 23 ± 1
C1=CNOCOC=1 -> OCO/C=C1C=N/1 | -24 ± 1 | 48 ± 2
C1=CNOCOC=1 -> O=CC1=CNOC1 | -46 ± 1 | 48 ± 1
C1=CNOCOC=1 -> C#CCNOC=O | -29 ± 1 | 49 ± 1
C1=CNOCOC=1 -> C#C/C=[NH+]/[O-].C=O | 7 ± 1 | 54 ± 1
O=C(O)CC(=O)OB(O)O -> O=C1CC(O)(O)OB(O)O1 | 10 ± 1 | 33 ± 1
O=C(O)CC(=O)OB(O)O -> C=C(O)OB(O)O.O=C=O | 17 ± 1 | 34 ± 1
O=C(O)CC(=O)OB(O)O -> C=C=O.O=C=O.OB(O)O | 37 ± 1 | 50 ± 1
O=C(O)CC(=O)OB(O)O -> O=C=CC(=O)O.OB(O)O | 39 ± 1 | 72 ± 1
O=C(O)CC(=O)OB(O)O -> CC(=O)OB(O)O.O=C=O | -10 ± 1 | 73 ± 1
C=C(F)N=C=O.CSC1(C)NN1 -> C=C(F)NC(=O)N1NC1(C)SC | -22 ± 1 | 31 ± 1
C=C(F)N=C=O.CSC1(C)NN1 -> C=C(F)/N=C(/O)N1NC1(C)SC | -4 ± 1 | 44 ± 1
C=C(F)N=C=O.CSC1(C)NN1 -> CSC1(CC/C(F)=N\C=O)NN1 | -14 ± 1 | 70 ± 1
CS(=O)CN(C#[NH+])[B-](F)(F)F -> C[S+](O)CN(C#N)[B-](F)(F)F | 3 ± 1 | 20 ± 1
CS(=O)CN(C#[NH+])[B-](F)(F)F -> C[S+](O)[CH-]N(C#[NH+])[B-](F)(F)F | 25 ± 1 | 49 ± 1
CS(=O)CN(C#[NH+])[B-](F)(F)F -> [CH2-][S+](O)CN(C#[NH+])[B-](F)(F)F | 29 ± 1 | 52 ± 1
C=NCCC(=C)O -> O=C1CCNCC1 | -24 ± 1 | 31 ± 1
C=NCCC(=C)O -> OC1=CCNCC1 | -13 ± 1 | 59 ± 1
C=NCCC(=C)O -> C=NCCC(C)=O | -10 ± 1 | 60 ± 1
C=NCCC(=C)O -> CC1(O)CC=NC1 | -18 ± 1 | 74 ± 1
C=NCCC(=C)O -> C=C=CCN=C.O | 33 ± 1 | 90 ± 1
CCC(Cl)C=O.CN(N)CON -> CC[C@H](NOCN(C)N)[C@@H](O)Cl | -15 ± 1 | 37 ± 1